Isomers by computed energy, kJ/mol (gas phase, electronic energies; best shapes found; ±2 kJ/mol)

isomer,energy
CCOCC(=O)F,0
FC1COCCO1,46
CCOC(F)C=O,57
FCC1OCCO1,66
C=COCC(O)F,75
C=COC(F)CO,82
O=CCOCCF,95
OCCO/C=C\F,132
OCCO/C=C/F,132

---

isomer,energy
C=CC(=C=N)C(=N)Cl,0
N=C=C=C/C=C(\N)Cl,53
N=C=C=C/C=C(/N)Cl,68
N=C=C1C=CC1(N)Cl,86

---

isomer,energy
C[C@H]1[SiH2]N=C[C@@H](O)C1=N,0
C[C@@H]([SiH3])C(=N)[C@H](O)C#N,90
C[C@@H]([SiH3])C1=NC(=N)[C@H]1O,169

---

isomer,energy
N#CN1CC=NC1CF,0
N#C/N=C/C/N=C/CF,65
N#C/N=C/C/N=C\CF,79
N=C=NC/C=N\C=C/F,97
[C-]#[N+]C(CF)N(C)C#N,103
FC/C=N/C1CN=C=N1,285